[R]C=CC#N with methaniminium (addition): computed barriers against R (gas phase, no zero-point energy; relative to the pair in contact; lowest routes found; from a machine-learned potential, ±0.6 kcal/mol)

R = 2-furyl: C=[NH2+].N#C/C=C\c1ccco1 → NC[N+]#C/C=C\c1ccco1

R,barrier / kcal/mol,reaction energy / kcal/mol
dihydroxyboryl,2.8,1.7
methylthio,2.9,1.5
2-thienyl,3.1,-1.0
trimethylsilyl,3.4,2.3
ethyl,3.9,3.1
methoxymethyl,4.6,3.1
2-furyl,4.6,-2.1